Hydrogen shift, carried by another molecule, calculated (gas phase, electronic energies; reactants and products apart; closed-shell steps only; ±3 kJ/mol)

(reaction energy; kJ/mol)
C=C(S)N(C)O.C=C([SiH3])C=O → C=C([SiH3])C=O.CC(=S)N(C)O: -89
CONC(N)Br.N#CCSC=O → CONC(N)Br.N=C=CSC=O: 97
C#CC(C)CC.C[SiH2]C#CO → C#CC(C)CC.C[SiH2]C=C=O: -128
C#CNCNS.NN1C=C1Cl → C=C=NCNS.NN1C=C1Cl: -55